Partners for COC(C)=C=O: lowest computed barriers found (gas phase, electronic energies; relative to separate molecules; machine-learned potential, ±3 kJ/mol)

- pyridine → CO[C@@]1(C)C(=O)[C@H]2C=C[C@@H]1C=N2 (barrier 148 kJ/mol, reaction energy -75 kJ/mol)
- N,N-dimethylvinylamine → C=C(OC)C(=O)C(C)N(C)C (barrier 170 kJ/mol, reaction energy -153 kJ/mol)
- furan → CO[C@@]1(C)C(=O)[C@@H]2C=C[C@H]1O2 (barrier 122 kJ/mol, reaction energy -96 kJ/mol)
- hydrogen chloride → COC(C)C(=O)Cl (barrier 54 kJ/mol, reaction energy -158 kJ/mol)
- hydrogen cyanide → C=C(OC)C(=O)C=N (barrier 120 kJ/mol, reaction energy -102 kJ/mol)
- boron trifluoride → C=C(/C=[O+]/[B-](F)(F)F)OC (barrier 214 kJ/mol, reaction energy -105 kJ/mol)